Calculated reactions, lowest barriers found (gas phase, electronic energies; products apart; ±0.6 kcal/mol)

reactant: CC(=O)C1CC[C+]1C1CC1
product: CC1=[O+][C@@]2(C3CC3)CC[C@@H]12
barrier: 6 kcal/mol
reaction energy: 2 kcal/mol

reactant: CC(=O)C1CC[C+]1C1CC1
product: CC(=[OH+])[C@@H]1[C@@H]2C[C@]12C1CC1
barrier: 24 kcal/mol
reaction energy: 18 kcal/mol

reactant: CC(=O)C1CC[C+]1C1CC1
product: CC/C=C1/[C@@H]2C[C@H]1[O+]=C2C
barrier: 37 kcal/mol
reaction energy: -5 kcal/mol

reactant: CC(=O)C1CC[C+]1C1CC1
product: C[CH+]/C=C1\CCC1C(C)=O
barrier: 43 kcal/mol
reaction energy: -9 kcal/mol

* * *

reactant: CC#CC(=O)/N=C(/C)O
product: CC#C/C(O)=N/C(C)=O
barrier: 3 kcal/mol
reaction energy: 0 kcal/mol

reactant: CC#CC(=O)/N=C(/C)O
product: C=C=C=C(O)NC(C)=O
barrier: 57 kcal/mol
reaction energy: 15 kcal/mol

reactant: CC#CC(=O)/N=C(/C)O
product: C=C(O)NC(=O)C#CC
barrier: 66 kcal/mol
reaction energy: 8 kcal/mol

reactant: CC#CC(=O)/N=C(/C)O
product: C.CC#CC(=O)N=C=O
barrier: 94 kcal/mol
reaction energy: 11 kcal/mol

* * *

reactant: CCC(N)(NCCCl)OCO
product: CCC(=N)NCCCl.OCO
barrier: 29 kcal/mol
reaction energy: 3 kcal/mol

reactant: CCC(N)(NCCCl)OCO
product: CC/C(N)=N/CCCl.OCO
barrier: 34 kcal/mol
reaction energy: 5 kcal/mol

reactant: CCC(N)(NCCCl)OCO
product: C=O.CCC(N)(O)NCCCl
barrier: 47 kcal/mol
reaction energy: 15 kcal/mol

reactant: CCC(N)(NCCCl)OCO
product: CCC(=N)OCO.NCCCl
barrier: 54 kcal/mol
reaction energy: 9 kcal/mol

reactant: CCC(N)(NCCCl)OCO
product: CCC(=O)NCCCl.NCO
barrier: 73 kcal/mol
reaction energy: -9 kcal/mol

reactant: CCC(N)(NCCCl)OCO
product: CC.N/C(=N/CCCl)OCO
barrier: 94 kcal/mol
reaction energy: 6 kcal/mol

reactant: CCC(N)(NCCCl)OCO
product: CC.N=C(NCCCl)OCO
barrier: 98 kcal/mol
reaction energy: 5 kcal/mol